Calculated start, saddle point and product (electronic energies, gas phase; machine-learned potential, ±0.6 kcal/mol)

C=C=C1N=CNCO1 → C=C=C=NC=N.C=O (retro-[4+2] cycloaddition)

Start (Å)
C 1.5 -2.7 -0.8
C 0.8 -1.6 -0.4
C 0.1 -0.6 0.0
N 0.1 -0.2 1.4
C -0.5 0.9 1.6
N -1.0 1.8 0.7
C -0.7 1.4 -0.7
O -0.7 0.0 -0.9
H 2.5 -2.6 -1.1
H 1.0 -3.7 -0.8
H -0.7 1.2 2.7
H -1.9 2.2 0.9
H -1.4 1.9 -1.4
H 0.4 1.7 -0.9

Saddle point (Å), 49.1 kcal/mol above the start
C 1.8 -2.2 -0.9
C 0.9 -1.6 -0.2
C 0.1 -0.9 0.5
N -0.5 -0.5 1.6
C -0.7 0.8 1.7
N -0.6 1.6 0.8
C -0.9 1.0 -1.0
O -1.3 -0.2 -0.9
H 2.6 -1.6 -1.5
H 1.8 -3.2 -1.1
H -1.1 1.1 2.7
H -0.9 2.6 1.1
H -1.7 1.7 -1.2
H 0.1 1.2 -1.4

Product (Å), 35.9 kcal/mol from the start
C 1.9 -2.0 -0.7
C 1.1 -1.5 0.1
C 0.3 -0.9 0.9
N -0.6 -0.5 1.7
C -0.7 0.9 1.9
N -0.7 1.8 1.0
C -1.2 0.6 -1.7
O -1.7 -0.5 -1.7
H 2.7 -1.4 -1.3
H 1.9 -3.1 -0.9
H -0.8 1.2 3.0
H -0.8 2.7 1.4
H -1.9 1.5 -1.7
H -0.1 0.8 -1.7

Bond lengths, start to saddle to product (Å; atoms in order): C3-O8 1.39, 2.07, 3.23; N6-C7 1.44, 1.96, 2.95


C=C(F)C1=CCNC1N → C=C(F)/C(C=N)=C/CN

Start (Å)
C 0.6 2.2 -1.6
C 1.1 1.4 -0.6
F 2.4 1.6 -0.3
C 0.6 0.2 0.0
C 1.2 -0.5 1.0
C 0.4 -1.7 1.4
N -0.9 -1.4 0.7
C -0.8 -0.4 -0.3
N -1.8 0.6 -0.3
H 1.1 3.0 -2.0
H -0.5 2.0 -1.8
H 2.1 -0.3 1.4
H 0.8 -2.6 1.1
H 0.2 -1.7 2.5
H -1.3 -2.3 0.3
H -0.8 -0.8 -1.3
H -2.0 0.9 0.6
H -2.7 0.1 -0.5

Saddle point (Å), 53.7 kcal/mol above the start
C 0.7 2.1 -1.7
C 1.2 1.3 -0.8
F 2.5 1.5 -0.5
C 0.6 0.2 -0.1
C 1.1 -0.4 1.0
C 0.2 -1.5 1.5
N -1.0 -1.3 0.7
C -0.8 -0.3 -0.4
N -1.9 0.6 -0.1
H 1.2 2.9 -2.2
H -0.4 2.0 -1.9
H 2.1 -0.2 1.4
H 0.7 -2.5 1.4
H 0.0 -1.4 2.6
H -1.4 -2.1 0.4
H -0.8 -0.8 -1.4
H -1.8 -0.4 1.0
H -2.6 0.5 -0.8

Product (Å), 15.2 kcal/mol from the start
C 0.8 2.4 -1.5
C 1.2 1.5 -0.7
F 2.4 1.6 -0.1
C 0.4 0.3 -0.2
C 0.9 -0.5 0.8
C 0.3 -1.7 1.4
N -1.1 -1.8 1.1
C -0.9 0.1 -0.9
N -1.9 1.0 -0.8
H 1.5 3.2 -1.8
H -0.2 2.4 -2.0
H 1.9 -0.2 1.1
H 0.8 -2.5 1.0
H 0.5 -1.6 2.5
H -1.5 -2.7 1.5
H -1.0 -0.8 -1.4
H -1.7 -1.1 1.5
H -2.7 0.6 -1.3

Bond lengths, start to saddle to product (Å; atoms in order): N7-C8 1.47, 1.57, 2.75; N9-H17 1.01, 1.52, 3.09; N7-H17 2.61, 1.19, 1.01